Loss of isocyanic acid, calculated (gas phase, no zero-point energy; products apart; closed-shell steps only; machine-learned potential, ±0.7 kcal/mol)

(barrier, reaction energy; kcal/mol)
N#COCC(=O)S → N=C=O.S=C1CO1: 38.8, 13.8
N#CC(=C=O)C(=N)O → N#CC=C=O.N=C=O: 63.3, 5.9
N#COC1(N)CC(=S)OC1=O → N=C1CC(=S)OC1=O.N=C=O: 9.8, -6.5
N#COC1(N)CC(=S)OC1=O → N=C=O.NC1=CC(=S)OC1=O: 16.1, -22.3
CC[C@@]1(C(N)=O)C[C@@H](C)C1 → CC[C@@H]1C[C@H](C)C1.N=C=O: 86.0, 17.7
CCC(F)(OC#N)C(C)C → CCC(F)=C(C)C.N=C=O: 36.7, -1.8